Calculated reactions, lowest barriers found (gas phase, electronic energies; products apart; closed-shell steps only)

reaction, barrier, reaction energy (kcal/mol)
CN=C=C(C=O)C(C)=C=O>>C=N[C]C(C=O)C(C)=C=O  76 ± 1  +33 ± 1
CN=C=C(C=O)C(C)=C=O>>C=C1C(=O)/C(=N\C)C1C=O  88 ± 1  +3 ± 1
CC(C)(C=C=CF)C1CCC1>>C=C.C=CC(C)(C)C=C=CF  69 ± 2  +23 ± 1
COC/C(OC(C)=O)=[O+]/C>>CO/C=C(\OC)OC(C)=[OH+]  36 ± 1  +20 ± 1
C[BH2-]OC(=[OH+])CCOCOC>>CBOC(=O)CCOCOC.[H][H]  10 ± 1  -7 ± 1
CC(C)C1C[BH-](S)[NH2+]1>>C=CC(C)C.NBS  32 ± 1  -4 ± 1
CC(C)C1C[BH-](S)[NH2+]1>>CC(C)C(C)[NH2+]B[S-]  50 ± 1  -2 ± 1
CC/C(N=N)=C(/C)CCN=O>>C=NOC(CC)(N=N)C(=C)C  35 ± 1  -1 ± 1
CC/C(N=N)=C(/C)CCN=O>>CC/C(=N/N)[C@]1(C)C[C@@H]1N=O  55 ± 1  0 ± 1
CC/C(N=N)=C(/C)CCN=O>>CCC1=NNCC1CCN=O  68 ± 1  -18 ± 1